Loss of ethanol, calculated barrier (electronic energies, gas phase; closed-shell steps only)

(barrier; kcal/mol)
C=N[C@@H](CC)[C@H](Cl)OCCO → C=NC(CC)C(=O)Cl.CCO: 91.5 ± 0.8
CCOC(C#N)(NC)NO → CCO.CN/C(C#N)=N/O: 47.6 ± 0.7
CC(O)SCCl → CCO.S=CCl: 66.2 ± 0.5
CCO[C@@H](S)N[C@@H](C)O → CC(O)NC=S.CCO: 33.4 ± 0.6
CC(O)C(C)(N)N → CC(=N)N.CCO: 88.7 ± 0.5
CCOC(C)CC(C)C → C=CCC(C)C.CCO: 71.0 ± 0.4